Partners for FC(F)CBr: lowest calculated barriers found (gas phase, electronic energies; reactants and products apart; closed-shell steps only; machine-learned potential)

ozone: OOOC(F)(F)CBr, barrier 119 ± 9 kJ/mol, ΔE -213 ± 2 kJ/mol
hydroxyborane: OBC(Br)C(F)F.[H][H], barrier 192 ± 2 kJ/mol, ΔE 6 ± 2 kJ/mol
cyclopentadiene: FC(F)(CBr)C1C=CCC1, barrier 229 ± 3 kJ/mol, ΔE -104 ± 3 kJ/mol
hydrogen cyanide: FC(F)C/N=C\Br, barrier 305 ± 3 kJ/mol, ΔE -31 ± 2 kJ/mol
hydrazoic acid: Br.[N-]=[N+]=NCC(F)F, barrier 250 ± 2 kJ/mol, ΔE 6 ± 2 kJ/mol
N,N-dimethylvinylamine: CN(C)C(Br)CCC(F)F, barrier 213 ± 3 kJ/mol, ΔE -128 ± 3 kJ/mol